Isomers by computed energy, kcal/mol (electronic energies, gas phase; best shapes found; ±0.6 kcal/mol)

| isomer | energy |
|---|---|
| C[C@H]1CCC[C@@H](C)C(SN)=N1 | 0 |
| C/C=C/CCC(C)C(=N)SN | 14 |
| C=CC[C@@H](C)[C@@H](/N=C/C)SN | 25 |

| isomer | energy |
|---|---|
| CC(=N)C(C)NC=O | 0 |
| C=C(N)C(C)NC=O | 7 |
| CC(=N)C(C)/N=C/O | 14 |
| C=C1NOCNC1C | 62 |

| isomer | energy |
|---|---|
| CCC1(Br)CCC(=N)S1 | 0 |
| CCC1(Br)CC=C(N)S1 | 7 |
| C/C=C(\Br)CCC(N)=S | 7 |
| CCC(S)(Br)CCC#N | 8 |
| C/C=C(/Br)CCC(N)=S | 11 |
| CCC(Br)(CC)SC#N | 12 |
| C/C=C(\Br)CCC(=N)S | 20 |
| CCC(S)(Br)CC=C=N | 34 |

| isomer | energy |
|---|---|
| C=C(CC[O-])CC(=O)O | 0 |
| C=C([CH-]CO)CC(=O)O | 6 |
| [CH-]=C(CCO)CC(=O)O | 18 |
| O=C(O)C[C-]1CCOC1 | 20 |
| C=C(C[CH-]O)CC(=O)O | 39 |

| isomer | energy |
|---|---|
| C=CCC([O-])OC | 0 |
| C=C[CH-]C(O)OC | 17 |
| C=[C-]CC(O)OC | 28 |
| COC1C[CH-]CO1 | 31 |

| isomer | energy |
|---|---|
| C=C1CO[C@H](O)[C@@H]1C | 0 |
| C=C(C)C(C)(O)C=O | 3 |
| C=C1COCC1(C)O | 7 |
| C=C(COC)C(C)=O | 10 |

| isomer | energy |
|---|---|
| C/C=N/C1=C(C)C(C)[SiH2]C1 | 0 |
| C=C1/C(=N/CC)C[SiH2]C1C | 5 |
| CC1=C(N2CC2)C[SiH2]C1C | 21 |
| CC/N=C1\[C@H]2[SiH2][C@@H](C)[C@@]12C | 35 |

| isomer | energy |
|---|---|
| N#CCC1=C(F)C/1=C/C=O | 0 |
| N#CC[C@]12C(F)=C1[C@@H]2C=O | 26 |
| N#CCC12C(F)=C1/C2=C/O | 37 |
| C=C=N[C@@]12C(F)=C1[C@H]2C=O | 53 |

| isomer | energy |
|---|---|
| C[C@H]1NCC(Br)=C[C@H]1F | 0 |
| C=N[C@H](C)[C@H](F)/C=C/Br | 20 |
| C=CC(F)/C=C(/Br)CN | 22 |
| C[C@H]1[NH2+]C=C(Br)[CH-][C@H]1F | 42 |

| isomer | energy |
|---|---|
| C=C(CF)CC[O-] | 0 |
| C=C([CH-]CO)CF | 7 |
| C=C([CH-]F)CCO | 8 |
| [CH-]=C(CF)CCO | 17 |
| C=C(CF)C[CH-]O | 36 |